Computed reactions, easiest found (gas phase, no zero-point energy; relative to separate molecules; products apart, ions in contact; closed-shell steps only; machine-learned potential)

From CC(C1=CCCC1)P(C)O
- C/P=C(/C)C1=CCCC1.O: Ea = 285 ± 3 kJ/mol, ΔE = 138 ± 3 kJ/mol  (loss of water)
- CCC1=CCCC1.CP=O: Ea = 298 ± 3 kJ/mol, ΔE = 97 ± 3 kJ/mol

From C[C@@H](S)[C@@H](C)Br.OC=C=C(Cl)Cl
- C[C@@H](Br)[C@@H](C)S[C@@H](O)C=C(Cl)Cl: Ea = 105 ± 9 kJ/mol, ΔE = -147 ± 4 kJ/mol  (addition)
- C[C@H]([C@@H](C)S)[C@@H](O)C(Br)=C(Cl)Cl: Ea = 234 ± 9 kJ/mol, ΔE = -138 ± 4 kJ/mol

From CC1CNCS1.OC(O)=CCP
- CC1CNCS1.O=C(O)CCP: Ea = 29 ± 4 kJ/mol, ΔE = -107 ± 4 kJ/mol
- CC1CN(C(O)(O)CCP)CS1: Ea = 222 ± 4 kJ/mol, ΔE = -90 ± 4 kJ/mol  (addition)

From CO/C(=C\C(C)C)CBr
- C=C(OC)C(Br)C(C)C: Ea = 169 ± 9 kJ/mol, ΔE = -19 ± 3 kJ/mol  ([1,3] shift of a group)
- Br.C=C(C=C(C)C)OC: Ea = 198 ± 3 kJ/mol, ΔE = 59 ± 3 kJ/mol  (loss of hydrogen bromide)
- CC(C)C=C=CBr.CO: Ea = 331 ± 3 kJ/mol, ΔE = 134 ± 3 kJ/mol  (loss of methanol)

From C=C[C@@](C)(N)[C@](Cl)(C=C)SC
- CS/C(Cl)=C\CC/C=C(\C)N: Ea = 147 ± 3 kJ/mol, ΔE = -40 ± 3 kJ/mol  ([3,3] sigmatropic shift)
- C=CC(C)(N)/C(Cl)=C/C.C=S: Ea = 182 ± 3 kJ/mol, ΔE = 93 ± 3 kJ/mol
- C=C=C(SC)C(C)(N)C=C.Cl: Ea = 187 ± 3 kJ/mol, ΔE = 108 ± 3 kJ/mol  (loss of hydrogen chloride)
- C/C=C(\C)N.C=C=C(Cl)SC: Ea = 261 ± 3 kJ/mol, ΔE = 128 ± 3 kJ/mol
- C=C[C@@](C)(N)[C@]1(Cl)CCCS1: Ea = 367 ± 3 kJ/mol, ΔE = -97 ± 3 kJ/mol
- CS[C@@]1(Cl)C=C[C@H](C)[C@@]1(C)N: Ea = 386 ± 3 kJ/mol, ΔE = -90 ± 3 kJ/mol
- C=C[C@]1(Cl)SCCC[C@@]1(C)N: Ea = 414 ± 3 kJ/mol, ΔE = -104 ± 3 kJ/mol

From CCCC1(C=O)OCCO1
- OC1CCCC12OCCO2: Ea = 320 ± 2 kJ/mol, ΔE = -42 ± 2 kJ/mol
- CCCC(=C=O)OCCO: Ea = 320 ± 2 kJ/mol, ΔE = 97 ± 2 kJ/mol
- CCCC(C=O)OCC=O: Ea = 320 ± 9 kJ/mol, ΔE = 34 ± 2 kJ/mol
- CCCC1(OCCO)[C]O1: Ea = 328 ± 2 kJ/mol, ΔE = 274 ± 2 kJ/mol
- CCC.O=C=C1OCCO1: Ea = 342 ± 2 kJ/mol, ΔE = 202 ± 2 kJ/mol
- CCC[C@@]12OC[C@@H](O1)[C@H]2O: Ea = 514 ± 2 kJ/mol, ΔE = 69 ± 2 kJ/mol

From COCCOC(=O)C(C)S
- COCCO[C@@]1(O)S[C@@H]1C: Ea = 155 ± 3 kJ/mol, ΔE = 99 ± 3 kJ/mol
- CC1SC1=O.COCCO: Ea = 198 ± 3 kJ/mol, ΔE = 142 ± 3 kJ/mol
- C=COC.CC(S)C(=O)O: Ea = 231 ± 3 kJ/mol, ΔE = 41 ± 3 kJ/mol
- CC=S.COCCO[C]O: Ea = 289 ± 3 kJ/mol, ΔE = 290 ± 3 kJ/mol
- C=COC(=O)C(C)S.CO: Ea = 321 ± 3 kJ/mol, ΔE = 65 ± 3 kJ/mol  (loss of methanol)
- CC(S)=C=O.COCCO: Ea = 322 ± 3 kJ/mol, ΔE = 158 ± 3 kJ/mol
- COCCOC(C)C(=O)S: Ea = 358 ± 3 kJ/mol, ΔE = 49 ± 3 kJ/mol

From C/C([O-])=C\C(=O)CCCl
- CC(=O)/C=C1/CCO1.[Cl-]: Ea = 91 ± 3 kJ/mol, ΔE = 45 ± 3 kJ/mol  (loss of chloride)
- C=C([O-])/C=C(\O)CCCl: Ea = 130 ± 3 kJ/mol, ΔE = 118 ± 3 kJ/mol  ([1,5] hydrogen shift)
- C/C([O-])=C\C(=O)Cl.C=C: Ea = 147 ± 3 kJ/mol, ΔE = 43 ± 3 kJ/mol  (loss of ethylene)
- C=CC(=O)/C=C(\C)[O-].Cl: Ea = 205 ± 3 kJ/mol, ΔE = 58 ± 3 kJ/mol  (loss of hydrogen chloride)
- CC(=O)CC(=O)C[CH-]Cl: Ea = 213 ± 3 kJ/mol, ΔE = 191 ± 3 kJ/mol  ([1,4] hydrogen shift)
- C=C/C(O)=C/C(C)=O.[Cl-]: Ea = 229 ± 3 kJ/mol, ΔE = -45 ± 3 kJ/mol  (loss of chloride)
- [CH-]=C(CCCl)OC(C)=O: Ea = 264 ± 3 kJ/mol, ΔE = 230 ± 3 kJ/mol  ([1,3] shift of a group)
- C=CC(=O)CC(C)=O.[Cl-]: Ea = 277 ± 3 kJ/mol, ΔE = -32 ± 3 kJ/mol  (loss of chloride)